Computed reactions, easiest found (gas phase, no zero-point energy; products apart)

{"reactant": "CC1C(CP)=C1OCO", "reactions_kj_mol": [{"product": "C=O.C[C@H]1C(=O)[C@@H]1CP", "barrier": 148, "reaction_energy": -8, "error": 3, "type": "loss of formaldehyde"}, {"product": "C=O.C[C@H]1C(=O)[C@H]1CP", "barrier": 152, "reaction_energy": -6, "error": 3, "type": "loss of formaldehyde"}, {"product": "C=O.CC1C(O)=C1CP", "barrier": 225, "reaction_energy": 75, "error": 3, "type": "loss of formaldehyde"}, {"product": "CC1C(=O)/C1=C/P.CO", "barrier": 274, "reaction_energy": 49, "error": 9, "type": "loss of methanol"}, {"product": "C.OCOC1=CC/1=C\\P", "barrier": 372, "reaction_energy": 104, "error": 3, "type": "loss of methane"}]}